Isomers, calculated energies in kcal/mol (electronic energies, gas phase; best shapes found; machine-learned potential, ±0.6 kcal/mol)

C=CC1=NC(C)OC1=C < C=CC1=C(C)OCC=N1 < C=C/N=C(/C=C)C(C)=O < C=CC(=C=O)/N=C\CC < C=C=C(/N=C\C)C(C)=O
0.0, 8.2, 12.9, 21.0, 23.4

C/C=C(\C)C(=O)S < C/C=C/C(=S)OC < CC=C=C(S)OC
0.0, 13.2, 46.1

CN(C)C(=S)NC=S < CN1CC(S)N=C1S < CN(C)/C(S)=N\C=S
0.0, 5.2, 20.5

C[C@H]1[C@H]2C[C@H]3O[C@@H]1S[C@H]3C2 < C[C@H]1C=C[C@@H]2S[C@H]1O[C@@H]2C < C=CO[C@@H]1SC=CC[C@@H]1C < C/C=C\C=C/C(C)OC=S < CCO[C@@H]1SC=C=C[C@@H]1C
0.0, 13.1, 27.5, 36.2, 68.3

CC/C(O)=C(/Br)C=O < CC1(O)COC=C1Br < CC(=O)CO/C=C/Br < CO/C=C(/Br)C(C)=O < C[C@]12COC[C@@]1(Br)O2
0.0, 8.5, 17.1, 17.8, 19.8

C[C@@H]1OCCC[C@]1(F)Br < C[C@H]1C[C@](F)(Br)[C@H](C)O1 < C=CC[C@](F)(Br)[C@H](C)O
0.0, 2.6, 13.0

COC1=C(O)C(C)C1=S < CO[C@H]1C(=O)[C@H](C)C1=S < C/[O+]=C1\C([S-])=C(O)C1C < C/C=C(\O)C(=C=S)OC
0.0, 4.4, 10.1, 12.3

CCSC1C=C(C)CC1=C=O < C=C(C)CC(=C=C=O)SCC < C=C(C)CC(=O)C#CSCC
0.0, 20.8, 25.3

CSC/C(CS)=[N+](/C)[S-] < CSC/C(=C\S)N(C)S < CSCC(C=S)N(C)S
0.0, 0.3, 5.0

CC1CCN=C(/N=C/N)S1 < CC1CC=N/C(=N\CN)S1 < C/C=C\C/N=C(S)/N=C/N
0.0, 16.7, 22.4